Calculated reactions, lowest barriers found (gas phase, electronic energies; reactants and products apart; closed-shell steps only)

reactant: C#Cc1cccc(CCC(=O)O)c1
product: C#Cc1cccc(CC)c1.O=C=O
barrier: 77.1 ± 0.5 kcal/mol
reaction energy: -4.3 ± 0.5 kcal/mol

---

reactant: Nc1ccc(N)o1.OC/C=C/NO
product: N=C1OC(N)=C[C@H]1[C@@H](CO)CNO
barrier: 33.2 ± 0.9 kcal/mol
reaction energy: -23.7 ± 0.9 kcal/mol

---

reactant: C=C1CN(C(=C)C)N1C
product: C=C1CN=C(C)CN1C
barrier: 38.1 ± 2.1 kcal/mol
reaction energy: -44.9 ± 0.6 kcal/mol

reactant: C=C1CN(C(=C)C)N1C
product: C=C1CCC(C)=NN1C
barrier: 40.4 ± 0.6 kcal/mol
reaction energy: -37.6 ± 0.7 kcal/mol

---

reactant: CSCc1cccc(C=O)c1
product: C=C1C=C(C=O)C=CC1.C=S
barrier: 62.9 ± 0.8 kcal/mol
reaction energy: 56.5 ± 0.8 kcal/mol

reactant: CSCc1cccc(C=O)c1
product: O=C[C@H]1C=C[C@@H]2CSCC2=C1
barrier: 92.2 ± 2.2 kcal/mol
reaction energy: 20.9 ± 0.8 kcal/mol

---

reactant: C=C=CC(=C)CN
product: C=C1C=C(CN)C1
barrier: 39.0 ± 0.5 kcal/mol
reaction energy: -2.7 ± 0.5 kcal/mol

---

reactant: C[O+]([BH2-]O)Cc1cccs1
product: BO.C=C1CC=CS1.C=O
barrier: 54.5 ± 0.8 kcal/mol
reaction energy: 35.6 ± 0.7 kcal/mol

reactant: C[O+]([BH2-]O)Cc1cccs1
product: COBO.Cc1cccs1
barrier: 55.6 ± 0.7 kcal/mol
reaction energy: -43.0 ± 0.7 kcal/mol

reactant: C[O+]([BH2-]O)Cc1cccs1
product: C[OH+][BH2-]OCc1cccs1
barrier: 60.1 ± 0.7 kcal/mol
reaction energy: 2.3 ± 0.7 kcal/mol

reactant: C[O+]([BH2-]O)Cc1cccs1
product: BO.CO/C=C1/C=CCS1
barrier: 97.8 ± 0.7 kcal/mol
reaction energy: 20.5 ± 0.7 kcal/mol

---

reactant: COC1=C(SC)ONCO1
product: C=N.COC(=O)C(=O)SC
barrier: 19.0 ± 0.7 kcal/mol
reaction energy: -48.9 ± 0.7 kcal/mol

reactant: COC1=C(SC)ONCO1
product: C=NOC(SC)C(=O)OC
barrier: 32.6 ± 0.8 kcal/mol
reaction energy: -24.6 ± 0.7 kcal/mol

---

reactant: Cc1cccc(C(N)=O)c1
product: Cc1cccc(C(=N)O)c1
barrier: 45.0 ± 0.7 kcal/mol
reaction energy: 11.4 ± 0.7 kcal/mol

reactant: Cc1cccc(C(N)=O)c1
product: Cc1ccccc1.N=C=O
barrier: 80.7 ± 0.7 kcal/mol
reaction energy: 17.9 ± 0.7 kcal/mol

reactant: Cc1cccc(C(N)=O)c1
product: C=C1C=CCC(C(N)=O)=C1
barrier: 97.2 ± 0.7 kcal/mol
reaction energy: 27.0 ± 0.7 kcal/mol

---

reactant: C[C@]12C=CC[C@H]1[C@H]2N
product: CC1=CCCC1C=N
barrier: 32.1 ± 0.6 kcal/mol
reaction energy: -12.0 ± 0.6 kcal/mol

reactant: C[C@]12C=CC[C@H]1[C@H]2N
product: CC1=CC=CCC1N
barrier: 49.1 ± 0.6 kcal/mol
reaction energy: -14.1 ± 0.6 kcal/mol

reactant: C[C@]12C=CC[C@H]1[C@H]2N
product: CC1=CCC=CC1N
barrier: 49.4 ± 0.6 kcal/mol
reaction energy: -12.8 ± 0.6 kcal/mol

reactant: C[C@]12C=CC[C@H]1[C@H]2N
product: CC1(C=N)C=CCC1
barrier: 61.0 ± 2.1 kcal/mol
reaction energy: -10.8 ± 0.6 kcal/mol

---

reactant: NC(=O)Cc1cccc(ON=O)c1
product: N=C(O)Cc1cccc(ON=O)c1
barrier: 45.9 ± 0.9 kcal/mol
reaction energy: 11.0 ± 0.9 kcal/mol

reactant: NC(=O)Cc1cccc(ON=O)c1
product: C=C1C=C(ON=O)C=CC1.N=C=O
barrier: 72.2 ± 0.9 kcal/mol
reaction energy: 47.3 ± 0.9 kcal/mol

reactant: NC(=O)Cc1cccc(ON=O)c1
product: Cc1cccc(ON=O)c1.N=C=O
barrier: 86.0 ± 0.9 kcal/mol
reaction energy: 15.7 ± 0.9 kcal/mol

---

reactant: CC#CCNP
product: C/C=C1\CNP1
barrier: 48.7 ± 2.0 kcal/mol
reaction energy: -13.3 ± 0.4 kcal/mol

reactant: CC#CCNP
product: C=C=[C-]C[NH2+]P
barrier: 67.2 ± 0.4 kcal/mol
reaction energy: 63.0 ± 0.4 kcal/mol

reactant: CC#CCNP
product: C=C=C=CNP.[H][H]
barrier: 81.8 ± 0.4 kcal/mol
reaction energy: 39.9 ± 0.4 kcal/mol

---

reactant: CC1(C)CCC1(C)C(=O)F
product: C=C(C)CC/C(C)=C(/O)F
barrier: 58.5 ± 0.7 kcal/mol
reaction energy: 22.1 ± 0.7 kcal/mol

reactant: CC1(C)CCC1(C)C(=O)F
product: C=C1CCC1(C)C.O[C]F
barrier: 90.5 ± 0.7 kcal/mol
reaction energy: 78.1 ± 0.7 kcal/mol